Calculated relative energies of isomers, kJ/mol (gas phase, electronic energies; best shapes found; from a machine-learned potential)

isomer,energy
CSC(F)/C=N/O,0
CSC(F)/C=[NH+]/[O-],47 ± 2
CSC(F)CN=O,65 ± 2
C/[S+]=C(\F)CN[O-],188 ± 9

isomer,energy
C[C@@H]1[C@@H](CN)S[SiH2]N1C,0
C[C@@H]1[C@H](S)CN[SiH2]N1C,17 ± 3
CC(/C=C/N)N(C)[SiH2]S,50 ± 3
C/C(=C\CN)N(C)[SiH2]S,52 ± 3
C=CC(CN)S[SiH2]NC,58 ± 3
C=N[C@H](C)[C@@H](CN)S[SiH3],147 ± 3
CC1[C-](C[NH3+])S[SiH2]N1C,293 ± 3

isomer,energy
O=C1SC1N1CC1=S,0
O=CC(=S)SC1=NC1,4 ± 2
S=C1OC1N1CC1=S,67 ± 2

isomer,energy
C=C(Cl)CC/C=C/CC,0
C=C(Cl)C/C=C/CCC,2 ± 3
CC/C=C/[C@@H]1C[C@]1(C)Cl,20 ± 3
CCC=C=CC(C)(C)Cl,29 ± 3